Lowest calculated barriers found (electronic energies, gas phase; relative to separate molecules; products apart, ions in contact; closed-shell steps only)

# CP(C)CC(Br)CC(=O)O
  Br.CP(C)C/C=C/C(=O)O   activation energy 208 ± 3 kJ/mol, ΔE = +73 ± 3 kJ/mol  (loss of hydrogen bromide)
  Br.CP(C)C/C=C\C(=O)O   activation energy 220 ± 3 kJ/mol, ΔE = +75 ± 3 kJ/mol  (loss of hydrogen bromide)
  Br.CP(C)/C=C/CC(=O)O   activation energy 226 ± 3 kJ/mol, ΔE = +84 ± 3 kJ/mol  (loss of hydrogen bromide)
  CC(Br)CP(C)C.O=C=O   activation energy 313 ± 3 kJ/mol, ΔE = -28 ± 3 kJ/mol  (loss of carbon dioxide)
  CP(C)CC(Br)C=C=O.O   activation energy 324 ± 3 kJ/mol, ΔE = +155 ± 3 kJ/mol  (loss of water)
  CP(C)CC(Br)C=C(O)O   activation energy 325 ± 3 kJ/mol, ΔE = +92 ± 3 kJ/mol  ([1,3] hydrogen shift)
  C.C/P=C/C(Br)CC(=O)O   activation energy 385 ± 3 kJ/mol, ΔE = +102 ± 3 kJ/mol  (loss of methane)

* * *

# C=CCN(C)C(C)Br
  C/N=C(/C)Br.C=CC   activation energy 241 ± 3 kJ/mol, ΔE = +48 ± 2 kJ/mol  (loss of propene)
  C=CC.C=NC(C)Br   activation energy 257 ± 2 kJ/mol, ΔE = +75 ± 2 kJ/mol  (loss of propene)
  C=CC[NH+](C)C=C.[Br-]   activation energy 310 ± 2 kJ/mol, ΔE = +122 ± 2 kJ/mol  (loss of bromide)
  C[C@@H]1C[C@H](Br)N(C)C1   activation energy 407 ± 3 kJ/mol, ΔE = -80 ± 2 kJ/mol

* * *

# CC1COC[SiH2]C1
  C=C(C)C[SiH2]CO   activation energy 328 ± 2 kJ/mol, ΔE = +32 ± 2 kJ/mol
  CCC1C[SiH2]CO1   activation energy 403 ± 2 kJ/mol, ΔE = -1 ± 2 kJ/mol

* * *

# CC(Br)C#N
  CC=C=NBr   activation energy 244 ± 9 kJ/mol, ΔE = +173 ± 1 kJ/mol  ([1,3] shift of a group)
  Br.C=CC#N   activation energy 248 ± 9 kJ/mol, ΔE = +73 ± 2 kJ/mol  (loss of hydrogen bromide)
  CC1N=C1Br   activation energy 293 ± 9 kJ/mol, ΔE = +163 ± 1 kJ/mol
  N#CCCBr   activation energy 337 ± 2 kJ/mol, ΔE = -10 ± 1 kJ/mol
  CC1(Br)C=N1   activation energy 355 ± 9 kJ/mol, ΔE = +159 ± 2 kJ/mol
  C=CBr.[C-]#[NH+]   activation energy 423 ± 1 kJ/mol, ΔE = +186 ± 2 kJ/mol

* * *

# CPCC(=C=O)SC
  CSC1(C=O)CP1C   activation energy 136 ± 2 kJ/mol, ΔE = -24 ± 2 kJ/mol
  C=C(C=O)SC.C=P   activation energy 218 ± 2 kJ/mol, ΔE = +114 ± 2 kJ/mol
  C=S.CPCC=C=O   activation energy 303 ± 2 kJ/mol, ΔE = +119 ± 2 kJ/mol

* * *

# CC1CCP1.C[C@@]1(N)O[C@H]1F
  C[C@@H]1CCPO[C@@](C)(N)[C@H]1F   activation energy 354 ± 4 kJ/mol, ΔE = -213 ± 3 kJ/mol

* * *

# CC(=S)[C@@]1(C)O[C@]12CN2
  C=N.CC(=S)C(C)=C=O   activation energy 141 ± 9 kJ/mol, ΔE = -79 ± 3 kJ/mol
  C=C(C(C)=S)C1(O)CN1   activation energy 222 ± 3 kJ/mol, ΔE = -82 ± 3 kJ/mol
  CC(=S)C1(C)OCC1=N   activation energy 257 ± 3 kJ/mol, ΔE = -98 ± 3 kJ/mol

* * *

# CC(C)(N)NBr.O=CSCS
  CC(C)(N)N(Br)C=O.SCS   activation energy 130 ± 3 kJ/mol, ΔE = +10 ± 3 kJ/mol